Lowest calculated barriers found (gas phase, no zero-point energy; machine-learned potential, ±0.6 kcal/mol)

reactant: CC[C@H]1O[C@H]1N(C)C
product: CCC(=O)CN(C)C
reaction energy: -21.9 kcal/mol
barrier: 37.1 kcal/mol